Reactions found by calculation (gas phase, electronic energies; reactants and products apart; ±0.03 eV)

C[C:3]1(C)[O:4][C:5]1=S.O=c1ooc([SH:1])[c:2]1Cl>>C[CH:3](C)[C:2]1(Cl)C(=O)OOC1=[S:1].S=[C:5]=[O:4]
broken S1-H6, C3-O4, C3-C5; formed C2-C3, H6-C3
ΔE = -2.31 eV   barrier 1.58 eV

C[C@@H]1[C@H]2[C@]1(C=S)[C@:2](S)([OH:3])[NH:1]2>>C[C@@H]1[C@H]([NH2:1])[C@]1(C=S)[C:2](S)=[O:3]
broken N1-C2, O3-H4; formed N1-H4
ΔE = -1.26 eV   barrier 1.40 eV

C[C@@H]1[C@@H]2N[C@:1]([OH:2])([SH:3])[C@]12C=S>>C[C@@H]1[C@@H]2N[C:1](=[S:3])[C@]12C=S.[OH2:2]
broken C1-O2, S3-H4; formed O2-H4
ΔE = 0.03 eV   barrier 1.52 eV

C[C@@H]1[C@@H]2N[C@:1](O)([SH:2])[C@:3]12C=[S:4]>>C[C@@H]1[C@H](N[C:1](O)=[S:2])/[C:3]1=C/[SH:4]
broken C1-C3, S2-H5; formed S4-H5
ΔE = -0.82 eV   barrier 1.56 eV

C[C@@H]1[C@@H]2N[C@:1]([OH:2])([SH:3])[C@]12C=S>>C[C@@H]1[C@@H]2N[C:1](=[O:2])[C@]12C=S.[SH2:3]
broken C1-S3, O2-H4; formed S3-H4
ΔE = -0.13 eV   barrier 1.56 eV

C[C@@H]1[C@H]2[C@]1(C=S)[C@@:2](O)([SH:3])[NH:1]2>>C[C@@H]1[C@H]([NH2:1])[C@]1(C=S)[C:2](O)=[S:3]
broken N1-C2, S3-H4; formed N1-H4
ΔE = -1.10 eV   barrier 2.51 eV

C[C@@H]1[C@@H]2N[C@:1](O)([SH:2])[C@:3]12C=S>>C[C@@H]1[C@H](N[C:1](O)=[S:2])[C@H:3]1C=S
broken C1-C3, S2-H4; formed C3-H4
ΔE = -1.46 eV   barrier 2.62 eV

CCC[O:1][CH:2](SC)[OH:3]>>CCC[OH:1].CS[CH:2]=[O:3]
broken O1-C2, O3-H4; formed O1-H4
ΔE = 0.19 eV   barrier 1.87 eV

CCCO[CH:1]([OH:2])[S:3]C>>CCCO[CH:1]=[O:2].C[SH:3]
broken C1-S3, O2-H4; formed S3-H4
ΔE = -0.07 eV   barrier 2.06 eV

CSC(O)[O:3][CH2:2][CH2:1]C>>CSC(O)[OH:3].C[CH:1]=[CH2:2]
broken C1-H4, C2-O3; formed O3-H4
ΔE = 0.70 eV   barrier 3.05 eV

CCC[O:1][CH:2](O)[S:3][CH3:4]>>CCC[O:1][CH3:4].O[CH:2]=[S:3]
broken O1-C2, S3-C4; formed O1-C4
ΔE = 0.72 eV   barrier 3.27 eV

CC[CH2:1][O:2][CH:3](O)SC>>CC[CH3:1].CS[C:3](O)=[O:2]
broken C1-O2, C3-H4; formed C1-H4
ΔE = -0.76 eV   barrier 4.06 eV